Partners for C/C=C/C(C)=O: lowest calculated barriers found (electronic energies, gas phase; reactants and products apart; machine-learned potential, ±3 kJ/mol)

acetic acid: C/C=C/C(C)(O)OC(C)=O, barrier 46 kJ/mol, ΔE -20 kJ/mol
methyl azide: CC(=O)[C@@H]1[C@@H](C)N=NN1C, barrier 72 kJ/mol, ΔE -110 kJ/mol
methanethiol: CSC(C)/C=C(/C)O, barrier 69 kJ/mol, ΔE -57 kJ/mol
phosphaethene: CC1=CC(C)PCO1, barrier 51 kJ/mol, ΔE -105 kJ/mol
imidazole: CC(=O)[C@@H]1[C@@H](C)[C@H]2C=N[C@@H]1N2, barrier 81 kJ/mol, ΔE -12 kJ/mol
phosphoric acid: C=C/C=C(/C)O.O=P(O)(O)O, barrier 63 kJ/mol, ΔE 42 kJ/mol